Calculated reactions, lowest barriers found (electronic energies, gas phase; reactants and products apart; closed-shell steps only; from a machine-learned potential)

**CC(=O)O.N#C/C=C\O**
  CC(O)(O)C(C#N)C=O   energy change 5 ± 3 kJ/mol, barrier 121 ± 3 kJ/mol  (addition)
  C=C(O)OC(O)CC#N   energy change 61 ± 3 kJ/mol, barrier 204 ± 3 kJ/mol  (addition)
  C[C@@]1(O)N=C=C[C@H](O)O1   energy change 208 ± 3 kJ/mol, barrier 217 ± 3 kJ/mol  ([4+2] cycloaddition)
**O/C=C/Cc1ccccc1.O=[O+][O-]**
  O[C@@H]1OOO[C@H]1Cc1ccccc1   energy change -255 ± 3 kJ/mol, barrier -1 ± 2 kJ/mol  ([3+2] cycloaddition)
  O=CC(Cc1ccccc1)OOO   energy change -213 ± 2 kJ/mol, barrier 18 ± 9 kJ/mol  (addition)
  O/C=C/CC1=C[C@@H]2OOO[C@@H]2C=C1   energy change -94 ± 4 kJ/mol, barrier 54 ± 3 kJ/mol  (cycloaddition)
**NO.O/C=C/c1ccco1**
  NOC(O)Cc1ccco1   energy change -85 ± 3 kJ/mol, barrier 205 ± 3 kJ/mol  (addition)
  NO[C@@H]1C=CO[C@H]1/C=C/O   energy change 23 ± 3 kJ/mol, barrier 275 ± 3 kJ/mol  (addition)
**C#CC(N)(CC)NNC**
  C#C/C(CC)=N\NC.N   energy change 1 ± 3 kJ/mol, barrier 232 ± 3 kJ/mol  (loss of ammonia)
  C#CC(N)(N)CC.C=N   energy change -18 ± 3 kJ/mol, barrier 295 ± 9 kJ/mol
  C=C1NC1(CC)NNC   energy change 18 ± 3 kJ/mol, barrier 390 ± 3 kJ/mol